Substituent effects on [R]C1=NNCC1 ([1,3] hydrogen shift), computed (gas phase, no zero-point energy; closed-shell steps only; lowest routes found)

R = fluoro: FC1=NNCC1 → FC1CCN=N1

| R | barrier (eV) | reaction energy (eV) |
|---|---|---|
| bromo | 4.66 ± 0.09 | 0.05 ± 0.02 |
| fluoro | 4.68 ± 0.09 | 0.10 ± 0.02 |
| chloro | 4.69 ± 0.09 | 0.10 ± 0.02 |
| trifluoromethoxy | 4.73 ± 0.09 | 0.11 ± 0.03 |
| tert-butyl | 4.77 ± 0.09 | 0.15 ± 0.03 |
| cyclobutyl | 4.78 ± 0.09 | 0.16 ± 0.03 |
| methylthio | 4.78 ± 0.09 | 0.25 ± 0.02 |
| isopropyl | 4.79 ± 0.09 | 0.15 ± 0.02 |
| methylsulfinyl | 4.79 ± 0.09 | 0.00 ± 0.02 |
| 2-oxopropyl | 4.80 ± 0.09 | 0.14 ± 0.03 |
| methyl | 4.80 ± 0.09 | 0.17 ± 0.02 |
| trimethylsilyl | 4.81 ± 0.09 | 0.16 ± 0.03 |
| 4-fluorophenyl | 4.82 ± 0.09 | 0.33 ± 0.04 |
| cyanomethyl | 4.83 ± 0.09 | 0.13 ± 0.02 |
| ethynyl | 4.83 ± 0.09 | 0.26 ± 0.02 |
| methoxy | 4.83 ± 0.09 | 0.34 ± 0.02 |
| fluoromethyl | 4.84 ± 0.09 | 0.11 ± 0.02 |
| 2-thienyl | 4.85 ± 0.09 | 0.37 ± 0.03 |
| amino | 4.85 ± 0.09 | 0.31 ± 0.02 |
| cyano | 4.87 ± 0.09 | 0.23 ± 0.02 |
| difluoromethyl | 4.88 ± 0.09 | 0.10 ± 0.02 |
| dimethylamino | 4.90 ± 0.09 | 0.35 ± 0.02 |
| isopropenyl | 4.95 ± 0.09 | 0.37 ± 0.02 |